Loss of nitrogen, calculated (gas phase, electronic energies; products apart, ions in contact; closed-shell steps only; ±0.6 kcal/mol)

(reaction energy, barrier; kcal/mol)
COC(=O)C(C)N=N | C/C=C(/O)OC.N#N | -27 | 16
CCC#C/C(=C/C=S)N=N | CCC=C=C=CC=S.N#N | -44 | 14
N=NC1=CNC1Br | BrC1=CNC1.N#N | -49 | 71
C[C@H]1C(=O)NN2[C@@H]1[C@@H]2O | CC(C=O)/C=C/O.N#N | -34 | 85
COC(=O)C[SiH3-]N=[N+]=[N-] | COC(=O)C[SiH2-]=N.N#N | -48 | 48